Substituent effects on [R]C#N with hydrogen fluoride (addition), computed (gas phase, no zero-point energy; relative to separate molecules; lowest routes found)

R = 4-chlorophenyl: F.N#Cc1ccc(Cl)cc1 → N=C(F)c1ccc(Cl)cc1

| R | barrier (kcal/mol) | reaction energy (kcal/mol) |
|---|---|---|
| vinyl | 46.3 ± 0.3 | -5.3 ± 0.4 |
| 4-cyanophenyl | 47.0 ± 0.8 | -6.0 ± 0.8 |
| hydroxy | 39.0 ± 0.3 | -21.7 ± 0.3 |
| acetamido | 45.5 ± 0.5 | -13.9 ± 0.5 |
| 4-chlorophenyl | 46.6 ± 0.7 | -5.3 ± 0.7 |
| formyl | 48.9 ± 0.4 | -7.7 ± 0.3 |
| methoxy | 36.5 ± 0.3 | -21.5 ± 0.4 |
| carbamoyl | 44.2 ± 0.4 | -9.0 ± 0.4 |
| H | 50.8 ± 0.2 | -4.6 ± 0.2 |
| oxiranyl | 47.5 ± 0.4 | -6.7 ± 0.4 |
| phenyl | 46.5 ± 0.6 | -4.8 ± 0.6 |
| 4-fluorophenyl | 46.4 ± 0.7 | -5.3 ± 0.7 |
| bromo | 49.8 ± 0.3 | -9.6 ± 0.3 |
| aminomethyl | 44.8 ± 0.3 | -5.5 ± 0.4 |
| isopropyl | 44.7 ± 0.4 | -3.7 ± 0.4 |
| carboxymethyl | 47.2 ± 0.5 | -5.7 ± 0.5 |
| tert-butyl | 44.4 ± 0.5 | -3.4 ± 0.5 |
| cyclobutyl | 44.5 ± 0.5 | -3.4 ± 0.5 |
| trifluoromethoxy | 43.5 ± 0.6 | -21.6 ± 0.6 |
| difluoromethyl | 49.6 ± 0.4 | -8.8 ± 0.4 |
| amino | 39.9 ± 0.3 | -14.6 ± 0.3 |
| benzyl | 46.6 ± 0.7 | -4.0 ± 0.7 |